[R]C(NC)C(=O)O (loss of water): computed barriers for 5 substituents R (gas phase, electronic energies; products apart; closed-shell steps only; lowest routes found; machine-learned potential, ±3 kJ/mol)

R = difluoromethyl: CNC(C(=O)O)C(F)F → CNC(=C=O)C(F)F.O

barrier, reaction energy (kJ/mol)
R = dimethylphosphino, 332, 159
R = H, 332, 176
R = difluoromethyl, 354, 178
R = isopropyl, 360, 178
R = oxiranyl, 362, 171